Computed reactant, transition state and product (gas phase, no zero-point energy; machine-learned potential, ±0.5 kcal/mol)

CC(C)CC(=O)CC(=O)O → C=C(O)CC(C)C.O=C=O (loss of carbon dioxide)

22
reactant, positions in Å
C -0.684 -0.503 -1.523
C -1.053 -0.116 -0.104
O -1.846 -0.795 0.527
C -0.413 1.099 0.508
C -1.838 -0.980 -2.399
O -1.858 -0.764 -3.578
O -2.791 -1.683 -1.786
C 0.982 0.833 1.109
C 0.928 -0.235 2.193
C 2.034 0.497 0.059
H 0.010 -1.346 -1.447
H -0.171 0.297 -2.047
H -0.334 1.882 -0.248
H -1.080 1.438 1.301
H -2.627 -1.653 -0.824
H 1.272 1.777 1.576
H 0.643 -1.203 1.781
H 1.904 -0.347 2.663
H 0.204 0.018 2.966
H 3.024 0.487 0.512
H 2.043 1.227 -0.752
H 1.868 -0.489 -0.374

22
transition state, 26 kcal/mol above the reactant
C -0.550 -0.721 -1.498
C -0.905 -0.259 -0.219
O -1.769 -0.925 0.481
C -0.425 1.020 0.371
C -2.130 -0.933 -2.362
O -2.073 -0.467 -3.460
O -2.883 -1.582 -1.636
C 0.946 0.884 1.070
C 0.923 -0.198 2.142
C 2.085 0.655 0.084
H -0.326 -1.781 -1.564
H 0.109 -0.086 -2.071
H -0.344 1.756 -0.431
H -1.168 1.359 1.092
H -2.283 -1.485 -0.196
H 1.111 1.848 1.557
H 0.792 -1.185 1.697
H 1.862 -0.204 2.693
H 0.110 -0.042 2.851
H 3.041 0.677 0.605
H 2.103 1.424 -0.690
H 1.997 -0.315 -0.404

22
product, 1 kcal/mol relative to the reactant
C -0.127 -0.753 -1.747
C -0.526 -0.307 -0.552
O -1.349 -1.013 0.279
C -0.130 1.008 0.041
C -3.407 -1.008 -2.230
O -3.621 0.059 -2.622
O -3.207 -2.087 -1.844
C 1.026 0.942 1.057
C 0.685 0.108 2.286
C 2.313 0.451 0.407
H -0.418 -1.726 -2.121
H 0.514 -0.140 -2.360
H 0.158 1.676 -0.771
H -1.008 1.435 0.531
H -1.595 -1.837 -0.153
H 1.185 1.973 1.383
H 0.568 -0.942 2.027
H 1.480 0.189 3.027
H -0.246 0.440 2.745
H 3.131 0.452 1.127
H 2.600 1.082 -0.435
H 2.193 -0.567 0.035

Changing bonds at start, saddle and product (Å; atoms numbered as listed): C1–C5 1.53, 1.81, 3.33; O7–H15 0.98, 1.56, 2.35; O3–H15 1.78, 1.02, 0.96